Computed reactions, easiest found (gas phase, no zero-point energy; relative to the pair in contact; products in contact)

Reactant: CC(=O)[O-].O=C1C=CC(=O)C=C1
Product: CC(=O)OC1C=C([O-])C=CC1=O
Barrier: 0.37 ± 0.02 eV
Reaction energy: +0.34 ± 0.02 eV

Reactant: CC(=O)[O-].O=C1C=CC(=O)C=C1
Product: C=C([O-])OC1(O)C=CC(=O)C=C1
Barrier: 1.21 ± 0.02 eV
Reaction energy: +0.76 ± 0.02 eV

Reactant: CC(=O)[O-].O=C1C=CC(=O)C=C1
Product: CC1([O-])C=CC(=O)C=C1.O=C=O
Barrier: 1.72 ± 0.02 eV
Reaction energy: +0.40 ± 0.02 eV

Reactant: CC(=O)[O-].O=C1C=CC(=O)C=C1
Product: C=C([O-])OC1CC(=O)C=CC1=O
Barrier: 1.78 ± 0.02 eV
Reaction energy: +1.01 ± 0.02 eV

---

Reactant: O=C1C=CC(=O)C(Oc2ccccc2)=C1.[F-]
Product: O=C1C=CC([O-])(F)C(Oc2ccccc2)=C1
Barrier: 0.25 ± 0.05 eV
Reaction energy: -0.58 ± 0.05 eV